[R]C1COC1=O (loss of carbon monoxide): calculated barriers against R (electronic energies, gas phase; products apart; closed-shell steps only; lowest routes found; from a machine-learned potential)

R = isopropyl: CC(C)C1COC1=O → CC(C)C1CO1.[C-]#[O+]

barrier, reaction energy (kJ/mol)
allyl: 376 ± 2, 120 ± 1
isopropyl: 374 ± 1, 120 ± 1
trimethylsilyl: 383 ± 3, 145 ± 3
methyl: 375 ± 1, 118 ± 1
tert-butyl: 371 ± 2, 121 ± 2
propargyl: 382 ± 1, 118 ± 1
methoxy: 288 ± 1, 91 ± 1